Calculated reactions (gas phase, no zero-point energy; closed-shell steps only; machine-learned potential)

reaction, barrier (kcal/mol)
CC=C=CC(F)(F)C(=O)F -> CC#C[C@@H]1C(F)(F)[C@@]1(O)F | 56.5 ± 0.7
CC=C=CC(F)(F)C(=O)F -> C/C=C(F)\C=C(\F)C(=O)F | 61.9 ± 0.7
CC=C=CC(F)(F)C(=O)F -> C#CC(C)OC(F)=C(F)F | 63.7 ± 0.7
CC=C=CC(F)(F)C(=O)F -> C/C=C(/C=C(F)F)C(=O)F | 65.4 ± 2.1
CC=C=CC(F)(F)C(=O)F -> CC#C/C=C(/F)C(=O)F.F | 68.5 ± 0.7
CC=C=CC(F)(F)C(=O)F -> CC#C/C=C(\F)C(=O)F.F | 69.3 ± 0.7
CC=C=CC(F)(F)C(=O)F -> CC=C=CC(F)(F)F.[C-]#[O+] | 83.3 ± 0.7